Computed reactions, easiest found (gas phase, no zero-point energy; reactants and products apart; closed-shell steps only; from a machine-learned potential)

Start: C=C[C@@H](C)[C@@H]1S[C@]1(C)OC
- C=C[C@@H](C)[C@H](S)C(=C)OC: barrier 48.1 ± 0.7 kcal/mol; energy change +5.2 ± 0.7 kcal/mol
- C=CC(C)/C(S)=C(/C)OC: barrier 49.1 ± 0.7 kcal/mol; energy change +4.7 ± 0.7 kcal/mol
- C=C[C@@H](C)C(=S)[C@H](C)OC: barrier 50.1 ± 0.7 kcal/mol; energy change +5.5 ± 0.7 kcal/mol
- C=C[C@H]1C[C@@H]1[C@](C)(S)OC: barrier 85.4 ± 2.1 kcal/mol; energy change +11.2 ± 0.7 kcal/mol

Start: C#CC(C)N=N.OC1=CC=C=C1
- C#CC(C)[N-]/[NH+]=C1/C=CC(O)=C1: barrier 0.3 ± 2.2 kcal/mol; energy change -82.8 ± 2.2 kcal/mol  (addition)

Start: C=C=CC(O)=S.C=NSC#CC
- C=C1C=C(O)SCN1SC#CC: barrier 10.9 ± 0.8 kcal/mol; energy change -35.7 ± 0.8 kcal/mol  ([4+2] cycloaddition)
- C=C/C=C(/O)S/C=N/SC#CC: barrier 41.9 ± 2.2 kcal/mol; energy change -24.2 ± 0.8 kcal/mol  (addition)

Start: C=C1C2SCN12.SC#CC1=CC1
- SC1=C(C2=CC2)CC2=CN2CS1: barrier 35.3 ± 0.8 kcal/mol; energy change -34.4 ± 0.8 kcal/mol

Start: C#C/C(C)=C(\C)CP
- C=C=C(C)C(=C)CP: barrier 50.9 ± 0.6 kcal/mol; energy change -0.6 ± 0.6 kcal/mol  ([1,5] hydrogen shift)
- C=C=C(C)C1(C)CP1: barrier 54.3 ± 0.6 kcal/mol; energy change -2.3 ± 0.6 kcal/mol
- C#CC(=C)C(=C)C.P: barrier 56.1 ± 2.1 kcal/mol; energy change +25.0 ± 0.6 kcal/mol
- C#C[C@@H](C)[C@]1(C)CP1: barrier 62.1 ± 2.1 kcal/mol; energy change +1.3 ± 0.6 kcal/mol
- C=C=C(C)/C(C)=C\P: barrier 78.7 ± 0.6 kcal/mol; energy change +1.0 ± 0.6 kcal/mol  ([1,5] hydrogen shift)
- C=C1CC(CP)=C1C: barrier 90.1 ± 2.1 kcal/mol; energy change -7.0 ± 0.6 kcal/mol

Start: C/C(=C\N)B(N)O
- C/C=C\N.NB=O: barrier 57.0 ± 0.5 kcal/mol; energy change +28.0 ± 0.5 kcal/mol
- CC(C=[NH2+])[B-](=N)O: barrier 69.9 ± 0.5 kcal/mol; energy change +48.0 ± 0.5 kcal/mol  ([1,3] hydrogen shift)
- CC(C=N)B(N)O: barrier 70.0 ± 0.5 kcal/mol; energy change -0.2 ± 0.5 kcal/mol  ([1,3] hydrogen shift)
- CC1(CN)OB1N: barrier 73.8 ± 0.5 kcal/mol; energy change +33.4 ± 0.5 kcal/mol
- C#CC.NB(N)O: barrier 86.8 ± 0.5 kcal/mol; energy change +17.1 ± 0.5 kcal/mol